Calculated relative energies of isomers, kcal/mol (electronic energies, gas phase; best shapes found)

| isomer | energy |
|---|---|
| O=CCC/C(F)=N\O | 0.0 |
| O=NC1(F)CCCO1 | 10.0 ± 0.6 |
| O=NC(=O)CCCF | 16.6 ± 2.1 |
| C=CCC(O)(F)N=O | 17.0 ± 0.6 |
| O=N/C(F)=C\CCO | 28.2 ± 0.6 |
| [O-][NH+]1C2CCC1(F)O2 | 32.5 ± 0.6 |

| isomer | energy |
|---|---|
| COCC(C)B(C)OC | 0.0 |
| CBC(C)(COC)OC | 51.5 ± 0.6 |
| COC[BH-](C)/C(C)=[O+]/C | 70.3 ± 0.6 |
| C=[O+]C(C)([BH2-]C)COC | 98.1 ± 0.6 |

| isomer | energy |
|---|---|
| COC(=O)CC(C#N)c1cccs1 | 0.0 |
| CO/C(O)=C\C(C#N)c1cccs1 | 27.7 ± 0.9 |
| [C-]#[N+]C1C=C/C(=C/CC(=O)OC)S1 | 38.6 ± 0.9 |
| COC(=O)CC1(c2cccs2)C=N1 | 38.9 ± 0.9 |

| isomer | energy |
|---|---|
| Nc1ccc(CO[N+](=O)[O-])cc1 | 0.0 |
| N=C1C=CC(CO[N+](=O)[O-])=CC1 | 28.0 ± 0.9 |
| C=C1C=CC(N)=CC1O[N+](=O)[O-] | 28.7 ± 0.8 |
| NC1=CC=C2CON3O[C@H]1[C@H]2O3 | 43.4 ± 0.9 |

| isomer | energy |
|---|---|
| F/C=C\C=C=C1CS1 | 0.0 |
| C=C=C=C/C(S)=C\F | 1.7 ± 0.6 |
| FC=C=C/C=C1\CS1 | 4.4 ± 0.6 |
| C#CC=C=C(F)CS | 13.3 ± 0.6 |
| FC=C=CC#CCS | 14.8 ± 0.6 |
| FC#CC=C=CCS | 26.9 ± 0.6 |

| isomer | energy |
|---|---|
| CC/N=C(/[C@H](F)CS)[C@@H](C)F | 0.0 |
| CCN[C@@H]([C@H](C)F)[C@@]1(F)CS1 | 0.9 ± 0.8 |
| CCN/C(=C(/F)CS)C(C)F | 2.6 ± 0.8 |